[3+2] cycloaddition, calculated (gas phase, electronic energies; relative to separate molecules; from a machine-learned potential)

(barrier, reaction energy; kJ/mol)
NC(N)(Br)N=S.OC=C=C=S>>NC(N)(Br)N1SS[C]/C1=C/O  23 ± 9  -142 ± 9
C=C[N+](=O)[O-].C=[N+]=[N-]>>O=[N+]([O-])C1CCN=N1  31 ± 2  -152 ± 2
C=[N+]=[N-].NC/C=C/[N+](=O)[O-]>>NC[C@@H]1CN=N[C@H]1[N+](=O)[O-]  41 ± 3  -146 ± 3
CN=[N+]=[N-].O=[N+]([O-])/C=C\CO>>CN1N=N[C@@H]([N+](=O)[O-])[C@H]1CO  65 ± 3  -112 ± 3
O=[N+]([O-])/C=C/OC(F)(F)F.[N-]=[N+]=N>>O=[N+]([O-])[C@@H]1N=NN[C@H]1OC(F)(F)F  81 ± 4  -103 ± 4
C#N.O=[N+]([O-])/C=C/CF>>FC/C=C/N1OC=NO1  174 ± 3  112 ± 3